Retro-[4+2] cycloaddition: 6 computed examples (gas phase, no zero-point energy; closed-shell steps only)

barrier in kcal/mol
O=C1SC(O)=C(O)P(O)S1 → O/P=C(\O)C(O)=S.O=C=S: 17.0 ± 0.7
COC1=C([SiH3])CNCO1 → C=C([SiH3])C(=O)OC.C=N: 22.1 ± 0.7
OC1C=CSCN1 → C=N.O/C=C/C=S: 38.2 ± 0.5
C[C@@]12CS[C@@H]1C=C=CO2 → C#CC=O.CC1=CSC1: 38.9 ± 0.7
CC1NC(P)=NCO1 → C=NC(=N)P.CC=O: 41.5 ± 0.6
C=C[C@@H]1N=NCC[C@H]1N → C=C/C=N/N=C.C=CN: 66.8 ± 2.2